Isomers by computed energy, eV (gas phase, electronic energies; best shapes found; ±0.04 eV)

O=C(Cc1ccc(Cl)cc1)NCCO < OCC/N=C(/O)Cc1ccc(Cl)cc1 < O=C1CC2=CC=C(Cl)CC2N1CCO < OCCNC1=C[C@@H]2C=CC(Cl)=C[C@H]2O1
0.00, 0.64, 0.79, 2.66